Computed reactions and their energies (gas phase, electronic energies; products apart; closed-shell steps only; ±3 kJ/mol)

Reactions of CC#CCCC(Br)C=O

| product | reaction energy (kJ/mol) |
|---|---|
| Br.CC#CC/C=C/C=O | 75 |
| CC#CCC/C(Br)=C\O | 31 |
| C/C=C1\CCC1(Br)C=O | -34 |